Computed reactions, easiest found (electronic energies, gas phase; products apart; closed-shell steps only; from a machine-learned potential)

**C=C1O[C@H](O)CN[C@H]1S**

| product | reaction energy (kJ/mol) | barrier (kJ/mol) | kind |
|---|---|---|---|
| C=C1O[C@H](O)C[NH2+][C@H]1[S-] | 88 ± 3 | 140 ± 3 | [1,3] hydrogen shift |
| CC(=O)C(S)NCC=O | -24 ± 3 | 170 ± 3 |  |
| C=C(O)C(S)NCC=O | 19 ± 3 | 206 ± 3 |  |


**CN/C=C(\N)S**

| product | reaction energy (kJ/mol) | barrier (kJ/mol) | kind |
|---|---|---|---|
| CN/C=C(\[NH3+])[S-] | 75 ± 2 | 153 ± 2 | [1,3] hydrogen shift |
| CN[C@H]1S[C@H]1N | -1 ± 2 | 166 ± 2 |  |
| CNCC(N)=S | -65 ± 2 | 174 ± 2 | [1,3] hydrogen shift |


**C=CC(C=O)O/C=C/COC**

| product | reaction energy (kJ/mol) | barrier (kJ/mol) | kind |
|---|---|---|---|
| COCC(C=O)C/C=C\C=O | -92 ± 2 | 138 ± 2 | [3,3] sigmatropic shift |
| C=CCOC(C=C)C=O.C=O | 51 ± 2 | 215 ± 2 | loss of formaldehyde |
| C=C=COC(C=C)C=O.CO | 117 ± 2 | 298 ± 2 | loss of methanol |
| COCC[C@H]1C=C[C@@H](C=O)O1 | -89 ± 2 | 373 ± 2 |  |
| C.C=CC(C=O)O/C=C/C=O | -25 ± 2 | 376 ± 9 | loss of methane |


**CCCC(=O)N(C)CN**

| product | reaction energy (kJ/mol) | barrier (kJ/mol) | kind |
|---|---|---|---|
| C=N.CCC/C(O)=N\C | 135 ± 3 | 172 ± 3 |  |
| CCC/C(=N\C)OCN | 60 ± 3 | 235 ± 3 | [1,3] shift of a group |
| C=N.CCCC(=O)NC | 78 ± 3 | 306 ± 3 |  |


**C=C1NC[SiH2]CC1(O)Cl**

| product | reaction energy (kJ/mol) | barrier (kJ/mol) | kind |
|---|---|---|---|
| C=C1NC[SiH2]CC1=O.Cl | 18 ± 3 | 79 ± 3 | loss of hydrogen chloride |
| C=C1NC[SiH2]C=C1O.Cl | 46 ± 3 | 152 ± 3 | loss of hydrogen chloride |
| CC1=NC[SiH2]CC1(O)Cl | -25 ± 3 | 245 ± 3 | [1,3] hydrogen shift |
| C=C1NC[SiH2]C=C1Cl.O | 48 ± 3 | 293 ± 3 | loss of water |


**CCC1=[O+]C(C(C)=O)C=C1**

| product | reaction energy (kJ/mol) | barrier (kJ/mol) | kind |
|---|---|---|---|
| C=C(O)C1C=CC(CC)=[O+]1 | 28 ± 2 | 304 ± 2 | [1,3] hydrogen shift |


**C[SiH2]N(C)C(C)=C=C=C=N**

| product | reaction energy (kJ/mol) | barrier (kJ/mol) | kind |
|---|---|---|---|
| C=C(C#CC=N)N(C)[SiH2]C | -57 ± 3 | 204 ± 3 | [1,5] hydrogen shift |
| C[C@H]1C#CC(=N)[Si@H](C)N1C | -20 ± 3 | 273 ± 3 |  |


**C=CC(CN)O/C=C/CC#N**

| product | reaction energy (kJ/mol) | barrier (kJ/mol) | kind |
|---|---|---|---|
| N#CCC(C=O)C/C=C/CN | -74 ± 3 | 115 ± 3 | [3,3] sigmatropic shift |